Computed reactions, easiest found (gas phase, no zero-point energy; reactants and products apart; closed-shell steps only)

C=C/C=C\[C@@H](Cl)[C@H](C)P
* C/C=C\C=C(/Cl)C(C)P, ΔE = -15 ± 3 kJ/mol, activation energy 175 ± 3 kJ/mol
* CC(P)/C=C/C=C/CCl, ΔE = -5 ± 3 kJ/mol, activation energy 196 ± 3 kJ/mol
* C=C/C=C\C=C(\C)P.Cl, ΔE = 53 ± 3 kJ/mol, activation energy 200 ± 3 kJ/mol
* C[C@H](P)[C@H](Cl)[C@@H]1C=CC1, ΔE = 48 ± 3 kJ/mol, activation energy 207 ± 3 kJ/mol
* C=CC/C=C/Cl.CC=P, ΔE = 118 ± 3 kJ/mol, activation energy 222 ± 3 kJ/mol
* C=CC/C=C\Cl.C=CP, ΔE = 127 ± 3 kJ/mol, activation energy 287 ± 3 kJ/mol
* C=CC[C@H]1P[C@@H](C)[C@@H]1Cl, ΔE = -31 ± 3 kJ/mol, activation energy 291 ± 3 kJ/mol

O=C1C=C(c2ccccc2)C(=O)O1.c1cc[nH]c1
* O=C1OC(=O)[C@]2(c3ccccc3)[C@@H]3C=C[C@@H](N3)[C@H]12, ΔE = -1 ± 5 kJ/mol, activation energy 70 ± 5 kJ/mol

CC(C)[C@@]1([C@@H](C)N)CO1
* CC(C)[C@@H](C=O)[C@@H](C)N, ΔE = -72 ± 3 kJ/mol, activation energy 252 ± 9 kJ/mol
* C/C(N)=C(/CO)C(C)C, ΔE = -54 ± 3 kJ/mol, activation energy 262 ± 3 kJ/mol
* [CH2-]/[O+]=C(\C(C)C)C(C)N, ΔE = 194 ± 3 kJ/mol, activation energy 345 ± 3 kJ/mol

O=C1C=C(CF)C(=O)O1.O=CO
* O=COC1(O)C=C(CF)C(=O)O1, ΔE = -4 ± 4 kJ/mol, activation energy 69 ± 4 kJ/mol
* O=COC1(CF)CC(=O)OC1=O, ΔE = -42 ± 4 kJ/mol, activation energy 145 ± 4 kJ/mol
* O=CO[C@@H]1C(=O)OC(=O)[C@H]1CF, ΔE = -38 ± 4 kJ/mol, activation energy 151 ± 4 kJ/mol
* O=COC(=O)/C(=C\C(=O)O)CF, ΔE = 19 ± 4 kJ/mol, activation energy 211 ± 4 kJ/mol

C=C=C1CC1O.S=C1CNC1=S
* C=C1SC2=C(NC2)S[C@@]12C[C@H]2O, ΔE = -184 ± 4 kJ/mol, activation energy 70 ± 4 kJ/mol
* C=C1SC2=C(CN2)S[C@@]12C[C@H]2O, ΔE = -185 ± 4 kJ/mol, activation energy 74 ± 4 kJ/mol

CNC([S-])=C=[OH+].NCC(F)SF
* CNC(=S)[C@@H](O)[C@H](N)[C@@H](F)SF, ΔE = -268 ± 4 kJ/mol, activation energy 77 ± 4 kJ/mol

NO.O=C1C=C(c2ccc(Cl)cc2)C(=O)O1
* O=C(/C=C(\C(=O)O)c1ccc(Cl)cc1)NO, ΔE = -41 ± 5 kJ/mol, activation energy 97 ± 5 kJ/mol
* NOC1(c2ccc(Cl)cc2)CC(=O)OC1=O, ΔE = -39 ± 5 kJ/mol, activation energy 218 ± 5 kJ/mol
* O=C1C=C(C2=CC=C(Cl)CC2NO)C(=O)O1, ΔE = 45 ± 5 kJ/mol, activation energy 250 ± 5 kJ/mol
* NOC1C(=O)OC(=O)/C1=C1/C=CC(Cl)=CC1, ΔE = 63 ± 5 kJ/mol, activation energy 305 ± 5 kJ/mol

CNC.Nc1ccc(C2=CC(=O)OC2=O)cc1
* CN(C)C1(O)OC(=O)C=C1c1ccc(N)cc1, ΔE = -36 ± 5 kJ/mol, activation energy 110 ± 5 kJ/mol
* CN(C)C1C=C(N)C=C/C1=C1\CC(=O)OC1=O, ΔE = 56 ± 5 kJ/mol, activation energy 292 ± 5 kJ/mol

C[C@@H](Cl)[C@@H](C)C(=N)Br
* Br.C[C@@H](Cl)[C@@H](C)C#N, ΔE = 23 ± 2 kJ/mol, activation energy 145 ± 2 kJ/mol
* Br.CC(=C=N)C(C)Cl, ΔE = 127 ± 2 kJ/mol, activation energy 185 ± 2 kJ/mol
* C/C=C(\C)C(=N)Br.Cl, ΔE = 67 ± 2 kJ/mol, activation energy 236 ± 2 kJ/mol
* C=CC(C)C(=N)Br.Cl, ΔE = 88 ± 2 kJ/mol, activation energy 246 ± 2 kJ/mol
* C/C=C(\N)Br.C=CCl, ΔE = 151 ± 2 kJ/mol, activation energy 268 ± 2 kJ/mol
* C/C(=C(/N)Br)C(C)Cl, ΔE = 25 ± 2 kJ/mol, activation energy 292 ± 2 kJ/mol

C=C1ON(O)C1=C.CC(=S)N(C)F
* C=C1ON(O)[C@@]12CS[C@@](C)(F)N2C, ΔE = -326 ± 4 kJ/mol, activation energy 117 ± 4 kJ/mol
* C=C(SC1(C)ON(O)C1=C)N(C)F, ΔE = -44 ± 4 kJ/mol, activation energy 138 ± 4 kJ/mol

CNOC(N)(SN)C(=O)S
* CNOC([O-])(S)C(=[NH2+])SN, ΔE = 93 ± 3 kJ/mol, activation energy 124 ± 3 kJ/mol
* CNOC(N)(SN)C(O)=S, ΔE = 13 ± 3 kJ/mol, activation energy 145 ± 3 kJ/mol
* CNOC1(N)SNC1=O.S, ΔE = 79 ± 3 kJ/mol, activation energy 208 ± 3 kJ/mol

S=C(Br)C(Cl)=C=C1CS1
* ClC1=C(Br)SSCC#C1, ΔE = -39 ± 3 kJ/mol, activation energy 113 ± 3 kJ/mol
* S=C=C(Cl)C#CCSBr, ΔE = 9 ± 3 kJ/mol, activation energy 167 ± 9 kJ/mol
* ClC1=C(Br)SCC2=C1S2, ΔE = 20 ± 3 kJ/mol, activation energy 176 ± 3 kJ/mol
* S=C(Br)C#CC(=S)CCl, ΔE = -26 ± 3 kJ/mol, activation energy 229 ± 3 kJ/mol